[3,3] sigmatropic shift: 12 computed examples (gas phase, no zero-point energy; closed-shell steps only; machine-learned potential)

barrier, reaction energy in kcal/mol
- CC#COC(C)(O)C(=O)Cl → CC(=C=O)O/C(Cl)=C(\C)O: 29.2 ± 0.8, 1.8 ± 0.7
- NC(=C=S)C1C=CCC1 → NC#CSC1C=CCC1: 35.3 ± 0.6, 10.0 ± 0.6
- C/C=N/C1NC=NO1 → C[C@H]1N=CN[C@@H]1N=O: 45.8 ± 0.6, 8.8 ± 0.6
- C=CC(C)(CC(O)=S)N=O → C=C/C(C)=N/OSC(=C)O: 44.2 ± 0.7, 10.8 ± 0.7
- CC(=O)/C=C(\[O-])CCC#N → C=C=NC(C(=C)[O-])C(C)=O: 84.1 ± 0.8, 54.5 ± 0.7
- C/C=C1\CN1C(C)=C=C=S → C=C1N=C(C)C(=C=S)C1C: 28.5 ± 2.1, -57.0 ± 0.7
- C=CC(C)(CC(O)=S)N=O → C=C(O)SC/C=C(/C)N=O: 35.3 ± 0.7, 9.8 ± 0.7
- C/C=N/C1NC=NO1 → CC1N=CON1C=N: 50.6 ± 0.6, 3.0 ± 0.6
- COP(=O)([O-])OCC#N → C=C=NOP(=O)([O-])OC: 87.7 ± 0.6, 66.0 ± 0.6
- O=N[C@H]1C2=CCC[C@H]21 → C1=NOC2CCC=C12: 7.2 ± 0.6, -63.9 ± 0.6
- Cc1cssc1=N → CC1(C=S)NC1=S: 85.2 ± 2.1, 44.3 ± 0.5
- COP(=O)([O-])OCc1ccncc1 → C=C1C=CN=CC1OP(=O)([O-])OC: 51.0 ± 0.9, 29.4 ± 0.9